Calculated relative energies of isomers, kJ/mol (electronic energies, gas phase; best shapes found; from a machine-learned potential, ±2 kJ/mol)

| isomer | energy |
|---|---|
| CN(C)C1=NC(F)C(=O)O1 | 0 |
| CN(C)C(=O)/N=C(/F)C=O | 51 |
| CN(C)/C(O)=N/C(F)=C=O | 172 |

---

| isomer | energy |
|---|---|
| O[C@]1(Br)CCC[C@H]1F | 0 |
| OC(F)C1(Br)CCC1 | 55 |
| O[C@H](F)[C@@H]1CC[C@@H]1Br | 61 |

---

| isomer | energy |
|---|---|
| C[C@H]1POCO[C@]1(C)CO | 0 |
| CO[C@](C)(CO)[C@@H](C)P=O | 13 |
| C=C(CO)C(C)POCO | 57 |
| CC(=P)C(C)(CO)OCO | 105 |

---

| isomer | energy |
|---|---|
| C=CCC[SiH](O)F | 0 |
| C[C@H]1C[C@H](F)[SiH2]O1 | 230 |
| FC1CCCO[SiH2]1 | 231 |
| C[C@H]1C[C@@H](F)[SiH2]O1 | 233 |
| C=CCC(F)[SiH2]O | 265 |
| O[SiH2]C[C@H]1C[C@@H]1F | 278 |

---

| isomer | energy |
|---|---|
| C=CC1=C(C=N)CC1 | 0 |
| C=CC1=CC/C1=C/N | 34 |
| C=CC(=C=CN)C=C | 66 |
| C=CC1=CCC1[C]N | 169 |
| C=CC1=C(CN)C=C1 | 174 |

---

| isomer | energy |
|---|---|
| C=C(C(N)=S)C(C)(N)N=O | 0 |
| CC(N)(N=O)C1=C(N)SC1 | 50 |
| CC1(N=O)[NH2+]C/C1=C(/N)[S-] | 173 |